Isomers, calculated energies in kcal/mol (gas phase, no zero-point energy; best shapes found; ±0.5 kcal/mol)

C=C1CCNC1=C < C#CC(=C)CCN < C#C[C@]1(C)C[C@@H]1N < C=C1[C-]=C[NH2+]CC1
0.0, 30.1, 35.3, 69.1